Computed reactions, easiest found (electronic energies, gas phase; products apart; closed-shell steps only; machine-learned potential)

{"reactant": "O/N=C1\\CCN1C=S", "reactions_kcal_mol": [{"product": "[O-]NC1=[N+](C=S)CC1", "barrier": 61.5, "reaction_energy": 13.6, "error": 0.6, "type": "[1,2] hydrogen shift"}, {"product": "C=CC(/N=C\\S)=N\\O", "barrier": 65.0, "reaction_energy": 3.1, "error": 2.1}, {"product": "ON=C=CC/N=C\\S", "barrier": 69.8, "reaction_energy": 25.9, "error": 0.6}]}
{"reactant": "CC(C)[Si@@H](C#CN)[C@@H](C)F", "reactions_kcal_mol": [{"product": "CC(C)[Si@H](F)[C@H](C)C#CN", "barrier": 43.5, "reaction_energy": -39.3, "error": 0.7}, {"product": "CC(C)[C@@H](C)[Si@H](F)C#CN", "barrier": 49.0, "reaction_energy": -49.1, "error": 0.7}, {"product": "C=C[SiH](C#CN)C(C)C.F", "barrier": 57.3, "reaction_energy": 10.2, "error": 0.7, "type": "loss of hydrogen fluoride"}, {"product": "CC(C)[Si@@H](C=C=N)[C@@H](C)F", "barrier": 74.2, "reaction_energy": -8.7, "error": 0.7}, {"product": "CC(C)[Si@H]1C=C(N)C[C@H]1F", "barrier": 78.2, "reaction_energy": -28.3, "error": 2.1}, {"product": "CC(F)[SiH]=C=C=N.CCC", "barrier": 79.1, "reaction_energy": 42.2, "error": 0.7}]}